Easiest reactions found, calculated (gas phase, no zero-point energy; relative to separate molecules; closed-shell steps only; machine-learned potential, ±4 kJ/mol)

Reactions of CSCOS(=O)(=O)c1ccccc1

| product | reaction energy (kJ/mol) | barrier (kJ/mol) | kind |
|---|---|---|---|
| O=S1(O)=C2C=CC=CC2CSCO1 | +234 | 408 |  |

* * *

Reactions of CC(F)CC=O.CN/C(C)=C/Cl

| product | reaction energy (kJ/mol) | barrier (kJ/mol) | kind |
|---|---|---|---|
| C=C(NC)[C@H](Cl)[C@@H](O)C[C@@H](C)F | -73 | 101 | addition |
| C/N=C(/C)[C@H](Cl)[C@H](O)C[C@H](C)F | -71 | 122 | addition |